Computed reactions and their energies (gas phase, no zero-point energy; reactants and products apart; closed-shell steps only; machine-learned potential)

reactant: CC/C(OC)=C(\F)CCO
product: C=C(F)C(CC)OC.C=O
reaction energy: 18 ± 1 kcal/mol

reactant: CC/C(OC)=C(\F)CCO
product: CC[C@]1(OC)OCC[C@H]1F
reaction energy: -18 ± 1 kcal/mol

reactant: CC/C(OC)=C(\F)CCO
product: C=C/C(F)=C(/CC)OC.O
reaction energy: 8 ± 1 kcal/mol

reactant: CC/C(OC)=C(\F)CCO
product: CCC(=O)C(C)(F)CCO
reaction energy: -29 ± 1 kcal/mol

reactant: CC/C(OC)=C(\F)CCO
product: CCC(=C=CCO)OC.F
reaction energy: 21 ± 1 kcal/mol

reactant: CC/C(OC)=C(\F)CCO
product: CC=C=C(F)CCO.CO
reaction energy: 30 ± 1 kcal/mol

reactant: O=C=C1BC1.S[C@@]12C[C@@H](C1)P2
product: B1CC=C(S[C@@]23C[C@@H](C2)P3)O1
reaction energy: -74 ± 1 kcal/mol

reactant: O=C=C1BC1.S[C@@]12C[C@@H](C1)P2
product: O=C(S[C@@]12C[C@@H](C1)P2)[C@H]1BC1
reaction energy: -27 ± 1 kcal/mol

reactant: CB1OC(=O)C(C)O1
product: C=CC(=O)OB(C)O
reaction energy: 8 ± 1 kcal/mol

reactant: CB1OC(=O)C(C)O1
product: C[BH-]1OC(=O)C(C)=[O+]1
reaction energy: 44 ± 1 kcal/mol

reactant: CB1OC(=O)C(C)O1
product: CB(O)OC(C)=C=O
reaction energy: 39 ± 1 kcal/mol

reactant: CB1OC(=O)C(C)O1
product: CB1OC(C)=C(O)O1
reaction energy: 22 ± 1 kcal/mol

reactant: C=C=CNCO
product: C=CC=N.C=O
reaction energy: 1 ± 1 kcal/mol

reactant: C=C=CNCO
product: C=C=CN.C=O
reaction energy: 19 ± 1 kcal/mol

reactant: C=C=CNCO
product: C#CC.N=CO
reaction energy: 3 ± 1 kcal/mol

reactant: C=C=CNCO
product: C=C/C=N/CO
reaction energy: -17 ± 1 kcal/mol

reactant: C=C=CNCO
product: C=C=CN=C.O
reaction energy: 14 ± 1 kcal/mol

reactant: C=C=CNCO
product: CC1=CNCO1
reaction energy: -23 ± 1 kcal/mol

reactant: C/C(N)=C(O)/C=C(/N)Cl
product: C/C(N)=C(\O)C=C=N.Cl
reaction energy: 22 ± 1 kcal/mol

reactant: C/C(N)=C(O)/C=C(/N)Cl
product: C[C@]1(N)C(O)=C[C@]1(N)Cl
reaction energy: 1 ± 1 kcal/mol

reactant: C/C(N)=C(O)/C=C(/N)Cl
product: CC(=N)/C(O)=C\C(N)Cl
reaction energy: -3 ± 1 kcal/mol

reactant: C/C(N)=C(O)/C=C(/N)Cl
product: C/C([NH-])=C(\O)CC(=[NH2+])Cl
reaction energy: 46 ± 2 kcal/mol

reactant: C[C@H](Cl)[C@](C)(N)CS
product: C[C-](Cl)C(C)([NH3+])CS
reaction energy: 63 ± 1 kcal/mol

reactant: C[C@H](Cl)[C@](C)(N)CS
product: C=S.C[C@H](N)[C@H](C)Cl
reaction energy: 28 ± 1 kcal/mol

reactant: C[C@H](Cl)[C@](C)(N)CS
product: C/C(N)=C(/C)Cl.CS
reaction energy: 22 ± 1 kcal/mol

reactant: C[C@H](Cl)[C@](C)(N)CS
product: CC(=N)C(C)Cl.CS
reaction energy: 18 ± 1 kcal/mol

reactant: C[C@H](Cl)[C@](C)(N)CS
product: CC(=N)CS.CCCl
reaction energy: 18 ± 1 kcal/mol

reactant: C#CC#C.C#CSC#CF
product: C#Cc1cc(F)[c-][s+]1C#C
reaction energy: -29 ± 1 kcal/mol

reactant: Clc1cnc[c-]1[SH+]C1=CSC1
product: C=C(C=S)[SH+][c-]1cncc1Cl
reaction energy: -2 ± 1 kcal/mol

reactant: Clc1cnc[c-]1[SH+]C1=CSC1
product: ClC1=CN=CC1SC1=CSC1
reaction energy: -32 ± 1 kcal/mol

reactant: Clc1cnc[c-]1[SH+]C1=CSC1
product: ClC1=C2[SH+][C-]3CSC3C2N=C1
reaction energy: 21 ± 1 kcal/mol

reactant: CC(=O)OCCOC(F)(F)F
product: C=COC(F)(F)F.CC(=O)O
reaction energy: 15 ± 1 kcal/mol

reactant: CC(=O)OCCOC(F)(F)F
product: C=COC(C)=O.OC(F)(F)F
reaction energy: 14 ± 1 kcal/mol

reactant: CC(=O)OCCOC(F)(F)F
product: CC(=O)OCCF.O=C(F)F
reaction energy: 12 ± 1 kcal/mol

reactant: CC(=O)OCCOC(F)(F)F
product: C=C(O)OCCOC(F)(F)F
reaction energy: 28 ± 1 kcal/mol

reactant: CC(=O)OCCOC(F)(F)F
product: C=C=O.OCCOC(F)(F)F
reaction energy: 39 ± 1 kcal/mol

reactant: CC(=O)OCCOC(F)(F)F
product: CC=O.O=CCOC(F)(F)F
reaction energy: 34 ± 1 kcal/mol

reactant: CC(=O)OCCOC(F)(F)F
product: CC(=O)F.FC1(F)OCCO1
reaction energy: 11 ± 1 kcal/mol

reactant: C=C=C(C)C(=C)CC
product: C=C1CC(CC)=C1C
reaction energy: -6 ± 1 kcal/mol

reactant: C=C=C(C)C(=C)CC
product: C=C1C/C1=C(\C)CC
reaction energy: 15 ± 1 kcal/mol

reactant: CCC(C)(C)C(N)(F)Cl
product: CCC(C)(C)C(=N)F.Cl
reaction energy: 9 ± 1 kcal/mol

reactant: CCC(C)(C)C(N)(F)Cl
product: CCC(C)(C)C(=N)Cl.F
reaction energy: 9 ± 1 kcal/mol

reactant: CCC(C)(C)C(N)(F)Cl
product: CCC(C)C.N=C(F)Cl
reaction energy: 23 ± 1 kcal/mol

reactant: CCC(C)(C)C(N)(F)Cl
product: CC[C@H](C)C[C@@](N)(F)Cl
reaction energy: 1 ± 1 kcal/mol

reactant: C=CCCB(CCN)SC
product: C=CCC[BH-](CC=[NH2+])SC
reaction energy: 22 ± 1 kcal/mol

reactant: C=CCCB(CCN)SC
product: C=CCCB(C)SC.C=N
reaction energy: 19 ± 1 kcal/mol